Calculated relative energies of isomers, kcal/mol (gas phase, electronic energies; best shapes found)

SC1=CC(S)NOC1  0.0
S[C@H]1CON[C@@H]2S[C@H]12  2.5 ± 0.6
C=C(S)CC(S)N=O  16.0 ± 0.6
[S-]C1C=C(S)CO[NH2+]1  22.3 ± 0.6

---

CC1=N[C@H](C)C[C@@]1(C)N  0.0
C=C1N[C@H](C)C[C@@H](C)N1  8.7 ± 0.6
[C-]#[N+][C@H](C)C[C@@H](C)NC  29.5 ± 0.6
C=C=N[C@H](C)C[C@@H](C)N  30.8 ± 0.6
CC#[N+][C-](C)CC(C)N  49.9 ± 0.6

---

C=C(C#CC)N(C)C=O  0.0
CC#CC1=C(NC)OC1  29.9 ± 0.6
C=N[C@@H]1OC[C@H]1C#CC  30.8 ± 0.6
C=NC1OCC1=C=CC  35.2 ± 0.6
C=C=C=C1COC1NC  45.7 ± 0.6
CC#C[C@]12CO[C@H]1N2C  52.6 ± 0.6

---

N#CC(=S)S  0.0
[C-]#[N+]C(=S)S  20.6 ± 2.0
S=[N+]=C=C[S-]  26.9 ± 2.0
S=NC#CS  57.4 ± 2.0